Calculated relative energies of isomers, kcal/mol (gas phase, electronic energies; best shapes found)

N[C@]1([SiH3])CCC[C@H]1F < CCCC(F)C(=N)[SiH3] < N=C([SiH3])CCCCF < [NH3+][C@]1([SiH2-])CCC[C@H]1F
0, 10 ± 1, 13 ± 1, 52 ± 1

---

CC1COC=C1C(F)(F)F < FC(F)(F)CC1C=CCO1 < C=CCC(C=O)C(F)(F)F < C=CCO/C=C/C(F)(F)F
0, 2 ± 1, 5 ± 1, 20 ± 1

---

CC1COC=C1CCl < C=CCC(C=O)CCl < C=CCO/C=C/CCl
0, 5 ± 1, 21 ± 1

---

CC1(C(F)(F)F)COC=C1CCl < FC(F)(F)[C@H]1CO[C@H](/C=C/Cl)C1 < C=C(CC(C=O)CCl)C(F)(F)F < C=C(CO/C=C/CCl)C(F)(F)F
0, 4 ± 1, 5 ± 1, 22 ± 1

---

C[SiH](N)CC(=S)C=N < C[SiH]1CC(SN)=CN1 < C[Si@H]1C[C@@H](SN)C=N1 ≈ C[Si@H]1C[C@H](SN)C=N1 < C[SiH2]/C=C(\C=N)SN
0, 4 ± 1, 9 ± 1, 9 ± 1, 39 ± 1

---

C=C(Br)/C(C)=C(\C)CCl ≈ CC1=C(Br)CC1(C)CCl ≈ C=C(CCl)/C(C)=C(\C)Br < C=C(C)C(C)(Cl)C(=C)Br
0, 0, 0, 1 ± 1

---

N=C1OC=NC12CC2 < C=CC(=C=N)NC=O < N=C=C1CCOC=N1 < C1=NC2(C=N2)CCO1 < [C-]#[N+]C(=C=N)CCO < [NH+]#CC1=CCOC[N-]1
0, 13 ± 1, 15 ± 1, 28 ± 1, 39 ± 1, 68 ± 2

---

C[C@H]1C[C@H](F)C(C)(C)S1 < CC(C)[C@]1(F)C[C@@H](C)S1 < CC(C)=C(F)CC(C)S ≈ CC(C)=C(F)C(C)CS
0, 12 ± 1, 18 ± 1, 18 ± 1

---

BrC1COC=C(C2CC2)C1 < C=C(CC(Br)C=O)C1CC1 < C=CCC(=C)CO/C=C/Br < C=C(CO/C=C/Br)C1CC1
0, 7 ± 1, 23 ± 1, 27 ± 1

---

C=C1NCN=C(CN)O1 < C=C=NCNC(=O)CN < C=N/C(=C/N)OC(C)=N < C[C@]12NCN[C@@]1(C=N)O2 < C=C1NCN/C(=C/N)O1 < C=NC(=C)OC(=N)CN < N[C@H]1C[C@]23NCN[C@]12O3
0, 3 ± 1, 7 ± 1, 11 ± 1, 13 ± 1, 16 ± 1, 43 ± 1